Calculated start, saddle point and product (electronic energies, gas phase; machine-learned potential, ±3 kJ/mol)

O=[N+]([O-])OC1CCCCC1 → O=C1CCCCC1.O=NO

Start (Å)
C -1.29 -0.36 0.05
C -0.01 -0.37 -0.75
C 0.88 0.81 -0.42
C 1.20 0.82 1.07
C -0.08 0.83 1.91
C -0.98 -0.35 1.55
O -0.37 -0.28 -2.16
N 0.04 -1.34 -2.97
O -0.29 -1.19 -4.12
O 0.65 -2.26 -2.48
H -1.90 -1.23 -0.21
H -1.86 0.53 -0.21
H 0.53 -1.31 -0.60
H 1.80 0.76 -1.01
H 0.36 1.73 -0.70
H 1.82 1.69 1.31
H 1.79 -0.06 1.33
H -0.62 1.77 1.74
H 0.17 0.80 2.97
H -0.47 -1.28 1.82
H -1.90 -0.31 2.12

Saddle point (Å), 185 kJ/mol above the start
C -1.46 -0.15 -0.01
C -0.29 0.06 -0.97
C 0.77 1.06 -0.50
C 1.19 0.80 0.95
C -0.03 0.73 1.87
C -0.99 -0.37 1.42
O -0.52 -0.02 -2.23
N 0.36 -1.81 -2.64
O 0.48 -2.44 -3.65
O 0.79 -2.15 -1.52
H -2.06 -0.98 -0.37
H -2.09 0.75 -0.06
H 0.33 -1.06 -0.88
H 1.63 1.01 -1.18
H 0.35 2.06 -0.59
H 1.87 1.58 1.28
H 1.73 -0.15 1.01
H -0.55 1.69 1.85
H 0.29 0.56 2.90
H -0.48 -1.34 1.49
H -1.85 -0.42 2.09

Product (Å), -123 kJ/mol from the start
C -1.57 0.17 0.22
C -0.38 0.33 -0.69
C 0.64 1.35 -0.26
C 1.08 1.07 1.18
C -0.11 0.98 2.12
C -1.09 -0.10 1.66
O -0.23 -0.36 -1.68
N 0.74 -3.00 -3.91
O 1.23 -4.03 -4.22
O 0.91 -2.75 -2.55
H -2.20 -0.63 -0.16
H -2.13 1.11 0.20
H 0.47 -1.89 -2.42
H 1.47 1.34 -0.96
H 0.16 2.34 -0.30
H 1.78 1.85 1.50
H 1.63 0.12 1.20
H -0.62 1.95 2.15
H 0.22 0.77 3.13
H -0.59 -1.07 1.69
H -1.95 -0.15 2.32

Bond lengths, start to saddle to product (Å; atoms in order): C2–H13 1.09, 1.29, 2.94; O7–N8 1.40, 2.04, 3.59; O10–H13 2.11, 1.35, 0.97


C=CC1=C=C(CCC)NCC1 → C=CC(=C)C#CCCC.C=N (retro-[4+2] cycloaddition)

Start (Å)
C 0.29 -2.58 2.95
C 0.21 -1.32 2.48
C 0.22 -0.93 1.09
C 0.19 0.36 0.69
C 0.61 0.78 -0.55
C 0.14 2.01 -1.27
C -1.18 2.55 -0.74
C -2.35 1.61 -1.00
N 1.58 0.03 -1.15
C 1.80 -1.33 -0.69
C 0.53 -1.89 -0.04
H 0.29 -2.77 4.01
H 0.36 -3.43 2.29
H 0.13 -0.50 3.19
H 0.91 2.78 -1.18
H 0.04 1.77 -2.33
H -1.09 2.73 0.33
H -1.37 3.52 -1.21
H -2.44 1.40 -2.07
H -3.29 2.04 -0.67
H -2.21 0.66 -0.48
H 2.29 0.47 -1.71
H 2.62 -1.37 0.05
H 2.09 -1.94 -1.55
H -0.28 -1.90 -0.78
H 0.71 -2.91 0.29

Saddle point (Å), 184 kJ/mol above the start
C 0.89 -2.38 3.16
C 0.71 -1.27 2.44
C 0.23 -1.23 1.04
C -0.15 0.01 0.51
C 0.25 0.77 -0.42
C -0.08 1.97 -1.22
C -1.41 2.60 -0.82
C -2.61 1.71 -1.13
N 1.86 0.18 -0.96
C 1.98 -1.09 -1.27
C 0.28 -2.31 0.20
H 1.26 -2.32 4.18
H 0.67 -3.36 2.77
H 0.90 -0.30 2.89
H 0.73 2.69 -1.10
H -0.09 1.69 -2.27
H -1.39 2.83 0.25
H -1.51 3.55 -1.35
H -2.65 1.47 -2.20
H -3.54 2.21 -0.87
H -2.55 0.78 -0.58
H 2.47 0.43 -0.18
H 2.72 -1.72 -0.81
H 1.43 -1.46 -2.12
H -0.23 -2.29 -0.74
H 0.65 -3.27 0.54

Product (Å), 71 kJ/mol from the start
C 0.98 -2.16 3.54
C 1.21 -1.35 2.51
C 0.54 -1.48 1.20
C 0.25 -0.26 0.50
C 0.02 0.79 -0.06
C -0.29 2.04 -0.74
C -1.72 2.52 -0.47
C -2.77 1.55 -0.99
N 2.50 0.48 -2.33
C 2.20 -0.73 -2.58
C 0.22 -2.67 0.66
H 1.51 -2.03 4.48
H 0.25 -2.95 3.49
H 1.90 -0.52 2.61
H 0.42 2.80 -0.42
H -0.14 1.90 -1.81
H -1.85 2.67 0.60
H -1.85 3.49 -0.95
H -2.68 1.42 -2.07
H -3.77 1.91 -0.78
H -2.65 0.57 -0.52
H 2.20 0.71 -1.38
H 1.69 -1.39 -1.88
H 2.45 -1.14 -3.56
H -0.29 -2.74 -0.28
H 0.49 -3.59 1.17

Bond lengths, start to saddle to product (Å; atoms in order): C5–N9 1.37, 1.80, 3.38; C10–C11 1.53, 2.56, 4.27